Calculated barriers (gas phase, no zero-point energy; ±0.6 kcal/mol)

Start: C=C(C)C(=C=N)CNC

| product | barrier (kcal/mol) | kind |
|---|---|---|
| CNCC(C#N)=C(C)C | 38.6 | [1,5] hydrogen shift |
| C=C(C)C#CN.C=NC | 50.4 |  |
| C=[NH+]C/C(=C/[NH-])C(=C)C | 53.7 | [1,5] hydrogen shift |
| C=C(C)/C(C=N)=C/NC | 57.4 | [1,3] hydrogen shift |